Calculated relative energies of isomers, kcal/mol (gas phase, no zero-point energy; best shapes found; ±0.8 kcal/mol)

| isomer | energy |
|---|---|
| CC/C=C1\CCC=C1[Si](C)(C)C | 0 |
| C=C(C)C1CCC=C1[Si](C)(C)C | 3 |
| C[Si](C)(C)C1=CCCC1C1CC1 | 12 |
| C/C=C\C(=C\C1CC1)[Si](C)(C)C | 29 |
| C=C/C(=C(\C)C1CC1)[Si](C)(C)C | 31 |

| isomer | energy |
|---|---|
| C[C@H]1C[C@H]2CO[C@]1(N=C=O)O2 | 0 |
| C[C@H]1C=CCO[C@@]1(O)N=C=O | 1 |
| CC1=C(N=C=O)OCC(O)C1 | 3 |
| C[C@H]1C[C@@H](C=O)O/C1=N\C=O | 9 |
| C=CCC1CO/C(=N\C=O)O1 | 20 |